Calculated relative energies of isomers, kJ/mol (gas phase, electronic energies; best shapes found; ±3 kJ/mol)

| isomer | energy |
|---|---|
| CC1C(=O)CC(N)=NP1Br | 0 |
| CC1(O)C=CC(N)=NP1Br | 59 |
| C=C1C(O)CC(N)=NP1Br | 63 |
| C[C@]12O[C@H]1CC(N)=NP2Br | 94 |
| C[C@]12O[C@H]1C=C(N)NP2Br | 117 |
| C[C@@H]1O[C@]1(C)P(Br)N=C=N | 172 |

| isomer | energy |
|---|---|
| CC[C@]1(C)S[C@@H]1N=N | 0 |
| C/C=C(/C)S/C=N/N | 2 |
| C=C[C@]1(C)S[C@@H]1NN | 23 |

| isomer | energy |
|---|---|
| C=C(CC=S)C(C)C#N | 0 |
| C=C1C[C@H](S)[C@]1(C)C#N | 13 |
| C=C(CC=S)C(C)=C=N | 86 |
| C=C1C[C@@H]2SN[C][C@]12C | 176 |

| isomer | energy |
|---|---|
| N#CC1NC(=O)NC1=O | 0 |
| N#CCNC(=O)N=C=O | 45 |
| N#Cc1[nH]c(=O)[nH]c1O | 54 |
| N#CC(N=C=O)C(N)=O | 62 |
| N#CC1NC(=O)N=C1O | 65 |
| N#CC1NC(O)=NC1=O | 69 |
| N#CC(N)C(=O)N=C=O | 99 |
| N=C1C2C(=O)NC(=O)N12 | 165 |

| isomer | energy |
|---|---|
| CNC(=O)COC(C)=O | 0 |
| CC(=O)N(C)C(=O)CO | 28 |
| COC(=N)COC(C)=O | 71 |
| C/N=C1/COC(C)(O)O1 | 89 |
| C=C(O)OCC(=O)NC | 108 |

| isomer | energy |
|---|---|
| O=C1NC(=O)C(c2cccs2)N1 | 0 |
| O=C=NC(=O)NCc1cccs1 | 59 |
| O=C1NC(O)=NC1c1cccs1 | 66 |
| NC(=O)C(N=C=O)c1cccs1 | 67 |
| O=C1N=C(O)NC1c1cccs1 | 75 |
| NC(C(=O)N=C=O)c1cccs1 | 106 |
| O=C=NC(=O)N/C=C1\CC=CS1 | 128 |
| O=C1N=C([O-])C(C2=CCC=[S+]2)N1 | 279 |